Calculated reaction energies (gas phase, no zero-point energy; relative to the pair in contact; products in contact; closed-shell steps only)

product, reaction energy (kcal/mol)

Reactions of COC(=O)OCc1ccc(C)cc1.[Br-]
C=O.Cc1ccc(COC=O)cc1.[Br-]	16 ± 1  (loss of formaldehyde)

Reactions of CC#CCOC(=O)OC.[BH4-]
B.C.CC#CCOC(=O)[O-]	-10 ± 1  (loss of methane)
[BH3-]OC(OC)OCC#CC	-15 ± 1  (addition)
CC#CCO[BH2-]C(=O)OC.[H][H]	-20 ± 1
B.C=C=[C-]C.COC(=O)O	48 ± 2
BOC.CC#CCO[C-]=O.[H][H]	23 ± 1  (loss of hydrogen)

Reactions of C#CCOC(=O)OC.[CH2-]C#N
CC#N.[C-]#CCOC(=O)OC	-7 ± 1  (hydrogen transfer between molecules)
C=C=CCC#N.COC(=O)[O-]	-50 ± 1
[CH-]=C(CC#N)COC(=O)OC	-17 ± 1  (addition)
C#CCOC(=O)O[CH2-].CC#N	21 ± 1  (hydrogen transfer between molecules)
COC(=O)OCCC#N.[C-]#C	-5 ± 1  (substitution at carbon)
C#CCOC(O)([N-]C#C)OC	28 ± 1  (addition)

Reactions of COC(=O)OCc1ccncc1.[C-]#N
COC([O-])(C#N)OCc1ccncc1	3 ± 1  (addition)
COC(=O)OCC1=C[CH-]N=CC1C#N	18 ± 1  (addition)
COC(=O)[O-].N#CCc1ccncc1	-35 ± 1  (substitution at carbon)
CO[C]OCc1ccncc1.[N-]=C=O	27 ± 1  (substitution at oxygen)